Calculated reactions and barriers (gas phase, electronic energies; products apart; machine-learned potential, ±0.5 kcal/mol)

CC[CH:1]([NH2:2])[O:3]C=[O:4]>>C(=[O:3])[OH:4].CC[CH:1]=[NH:2]
broken C1-O3, N2-H5; formed O4-H5
barrier 22.9 kcal/mol; energy change 17.6 kcal/mol

C[CH2:1][CH:2](N)[O:3]C=[O:4]>>C(=[O:3])[OH:4].C/[CH:1]=[CH:2]/N
broken C1-H5, C2-O3; formed O4-H5
barrier 36.2 kcal/mol; energy change 19.7 kcal/mol

CCC(O[CH:2]=[O:3])[NH2:1]>>CC[C@@H]1O[C@@H:2]([OH:3])[NH:1]1
broken N1-H4; formed N1-C2, O3-H4
barrier 65.8 kcal/mol; energy change 25.4 kcal/mol